Calculated relative energies of isomers, kJ/mol (gas phase, no zero-point energy; best shapes found; machine-learned potential, ±2 kJ/mol)

| isomer | energy |
|---|---|
| ClCC1(Br)C=CNC1 | 0 |
| C#CC(Br)(CN)CCl | 130 |
| C#CC(Cl)(Br)CCN | 162 |
| NCC1(CCl)C=C1Br | 208 |
| ClCC12CNC[C-]1[Br+]2 | 288 |